Isomers by computed energy, kcal/mol (gas phase, electronic energies; best shapes found)

isomer,energy
CN(O)CC(N)=O,0.0
CN(O)CC(=N)O,11.9 ± 0.5
CN1CC(N)(O)O1,24.2 ± 0.5

---

isomer,energy
CC1=C(C=N)[SiH2]CC1,0.0
CC1=CC[SiH2]/C1=C/N,0.1 ± 0.6
CC1=C(C=[NH2+])[SiH-]CC1,46.2 ± 2.1
CC1=C(CN)[Si@@H]2C[C@H]12,47.0 ± 0.6

---

isomer,energy
CC(C)CC(=N)N,0.0
CC(C)C/N=C\N,9.8 ± 0.5
CC(C)C=C(N)N,10.2 ± 0.5

---

isomer,energy
C=C/C=C\C(=N)O,0.0
CC1C=C1C(N)=O,22.7 ± 0.5
N/C(O)=C1/C=CC1,23.4 ± 0.5
C=CC=C=C(N)O,28.4 ± 0.5
OC1=[C-]C=CC[NH2+]1,65.5 ± 0.5

---

isomer,energy
O=C(O)c1cncs1,0.0
O=c1scncc1O,19.9 ± 0.6
O=C(O)C=C=NC=S,43.3 ± 0.6
O=C1OC12CN=CS2,45.5 ± 0.6
OC1=C2SC=NC2O1,69.8 ± 0.6
O=C(O)C1[C]N=CS1,76.0 ± 2.1

---

isomer,energy
C/C=C(\F)[C@@H]1OC(=O)[C@@H]1C,0.0
C=CC(=O)O/C=C(\F)CC,6.3 ± 0.7
C/C=C(\F)C(O)C(C)=C=O,18.7 ± 0.7
C/C=C(\F)C1OC(O)=C1C,31.6 ± 0.7